Loss of hydrogen cyanide: 10 computed examples (gas phase, no zero-point energy; products apart; closed-shell steps only; from a machine-learned potential)

(barrier, reaction energy; kcal/mol)
CC(C)(C=N)C1CO1>>C#N.CC(C)C1CO1  100.9 ± 2.1  +9.3 ± 0.6
CC(C)(C=N)C(=O)F>>C#N.CC(C)C(=O)F  94.1 ± 0.7  +7.5 ± 0.6
C=CC(CCC(=O)O)N=C>>C#N.C/C=C/CCC(=O)O  43.4 ± 0.7  +0.1 ± 0.7
C/C(O)=C(/SC#N)C(C)C>>C#N.CC(=O)C(=S)C(C)C  49.3 ± 0.7  +15.0 ± 0.7
C=NC(C)(/C=C/S)CC(C)C>>C#N.C/C(=C/CS)CC(C)C  42.6 ± 0.8  -1.0 ± 0.8
C=NC/C=C/C(C)F>>C#N.C=CCC(C)F  45.5 ± 0.6  +0.6 ± 0.6
C=NCC1=C=CNCC1>>C#N.C=C1C=CNCC1  24.5 ± 0.7  -41.4 ± 0.6
C=NC1(C(=C)C)CO1>>C#N.CC(C)=C1CO1  54.5 ± 0.6  +13.5 ± 0.6
C=NOC(=O)/N=N\C(=N)N>>C#N.N=C(N)/N=N\C(=O)O  33.9 ± 0.7  -32.6 ± 0.7
C=C[C@@H](C)[C@](C)(CC)N=C>>C#N.C=C[C@@H](C)[C@H](C)CC  73.8 ± 2.1  +2.7 ± 0.7